Lowest calculated barriers found (electronic energies, gas phase; products apart; ±0.6 kcal/mol)

reactant: CB(CO)C(C)(C)O
product: CB1CO1.CC(C)O
reaction energy: 2.4 kcal/mol
barrier: 49.9 kcal/mol

reactant: CB(CO)C(C)(C)O
product: CB(C=O)C(C)(C)O.[H][H]
reaction energy: 32.8 kcal/mol
barrier: 99.8 kcal/mol

reactant: CCCC(N)ON=C=C=O
product: CCCC=N.O=C=CN=O
reaction energy: 9.1 kcal/mol
barrier: 26.8 kcal/mol